Calculated reactions, lowest barriers found (electronic energies, gas phase; relative to separate molecules; products apart, ions in contact; closed-shell steps only; from a machine-learned potential, ±0.7 kcal/mol)

product, reaction energy, barrier (kcal/mol)

Reactions of CC(=O)/C=C(/[O-])Cc1ccc(C(F)(F)F)cc1
CC(=O)[C@H]1C(=O)CC2=C[C@@H]1C(C(F)(F)F)=C[CH-]2	+73.2	77.2  (ring closure (ring of 6))

Reactions of C=C(C)/C=C/N.OC(Cl)(Cl)Br
CC(C)=CC(N)Br.O=C(Cl)Cl	-24.0	8.6
C=C(C)CC=[NH2+].O=C(Cl)Br.[Cl-]	-16.8	9.2  (loss of chloride)

Reactions of C#CCC(=N)C#CCOC
C=C=C.COCC#CC#N	+7.8	44.3
C#CCC(=N)C=C=C.C=O	+6.0	50.2  (loss of formaldehyde)
COCC#CC(=N)C1C=C1	+18.2	76.1
C=C1CC(C#CCOC)=N1	-6.3	90.7
C#CC.COCC#CC#N	+6.4	99.6